Isomers by computed energy, kJ/mol (electronic energies, gas phase; best shapes found; machine-learned potential)

CC(C)/C=N/C#N  0
CCC/C=N/C#N  5 ± 2
C=CC/C=N/C=N  63 ± 2
C[C@H]1C[C@H]1N=C=N  69 ± 2
C=CC/C=N\C=N  72 ± 2

CO[C@]1(C)[SiH2]CC[C@H]1C#N  0
C=C(C#N)C(C)(OC)[SiH2]C  50 ± 3
CO[C@]1(C)[Si@@H](C)[C@]1(C)C#N  83 ± 3

C/C=C(/C)C(=S)S  0
C=C(C=S)C(C)S  25 ± 2
CC(=C=S)C(C)S  36 ± 2
C[C@@H](C#[S+])[C@H](C)[S-]  208 ± 9

COC(Cl)/C(C)=C/C=O  0
CO/C=C(/C)[C@H]1O[C@H]1Cl  107 ± 3
CO[C@H](Cl)C1(C)[C@H]2O[C@@H]21  230 ± 3
CO[C@H](Cl)[C@]1(C)[C]OC1  257 ± 3
CO[C@H](Cl)[C@@]1(C)[C]OC1  263 ± 3

CC[C@]1(F)C[C@@H](C)S1  0
C/C=C(\F)CC(C)S  21 ± 2
C=CCC(F)(S)CC  29 ± 2

N=C1CN=C(Cl)O1  0
N#CC/N=C(\O)Cl  23 ± 2
N=C/C=N\C(=O)Cl  32 ± 2
N=C=C/N=C(\O)Cl  122 ± 2

C=C(Cl)C=C(C)C  0
C=C=CC(C)(C)Cl  49 ± 2
C=C1C(Cl)C1(C)C  86 ± 2

CC(=N)C(C)(O)C(C)C  0
C=C(N)C(C)(C)C(C)O  15 ± 3
C=C(N)C(C)(O)C(C)C  16 ± 3
CC(C)[C@]1(C)O[C@@]1(C)N  41 ± 3
CC(C)[C@]1(C)O[C@]1(C)N  42 ± 3
[CH-]=C([NH3+])C(C)(O)C(C)C  288 ± 3

CCC(=O)OC(N)C=C(C)C  0
CCC(=O)OC(C)(C)/C=C/N  7 ± 3
C/C=C(\O)OC(C)(C)/C=C/N  122 ± 3

CCOC(=O)/C=N\C(O)F  0
CCO/C(O)=C/C(O)=N/F  167 ± 3
CCOC(=O)C(C=O)NF  187 ± 3
CCOC(=O)[C@H]1[C@H](O)N1F  251 ± 3